[R]C1C=CCC=C1: calculated barriers against R (gas phase, no zero-point energy; closed-shell steps only; lowest routes found; from a machine-learned potential)

R = aminomethyl: NCC1C=CCC=C1 → NCC1=C[C@H]2C[C@H]2C1

| R | barrier (kcal/mol) | reaction energy (kcal/mol) |
|---|---|---|
| dimethylphosphino | 64.8 ± 0.6 | 10.4 ± 0.6 |
| methylsulfinyl | 70.8 ± 0.6 | 13.2 ± 0.6 |
| ethyl | 65.7 ± 0.3 | 9.5 ± 0.3 |
| 2-furyl | 64.1 ± 0.5 | 5.4 ± 0.4 |
| aminomethyl | 67.7 ± 0.6 | 11.1 ± 0.6 |
| 4-aminophenyl | 63.9 ± 0.9 | 7.0 ± 0.9 |
| bromo | 70.4 ± 0.5 | 13.4 ± 0.5 |
| dimethylamino | 64.4 ± 0.6 | 5.0 ± 0.6 |
| silyl | 63.7 ± 0.5 | 9.6 ± 0.5 |
| propargyl | 67.3 ± 0.4 | 10.3 ± 0.4 |
| cyclobutyl | 65.8 ± 0.4 | 9.7 ± 0.4 |
| acetoxy | 71.4 ± 0.4 | 12.9 ± 0.4 |
| acetyl | 59.3 ± 0.4 | 6.7 ± 0.4 |